Calculated relative energies of isomers, kJ/mol (gas phase, electronic energies; best shapes found)

CC[S-] < [CH2-]SC < C[CH-]S
0, 177 ± 1, 194 ± 1

---

C=CC#CC1=C(C)OC(O)C1 < C=CC#C/C(C)=C(\C)OC=O < C=CC#CC(CC=O)C(C)=O < C=CC#C/C(=C/CO)C(C)=O
0, 9 ± 2, 11 ± 2, 47 ± 2

---

CC1=CC(C)ON=C1 < CC1=CNOC(C)=C1 < CC1=CNO[C@@H]2C[C@H]12 < C=C/C=C(/C)CN=O < CC1=CC(C)ON[C]1
0, 32 ± 2, 95 ± 2, 112 ± 2, 144 ± 2

---

NCC1CC(=O)N(CBr)C1 < NCC1CN=C(OCBr)C1 < NCC1C=C(O)N(CBr)C1 < C=C(CN)C/C(O)=N/CBr < NCC(/C=N/CBr)CC=O
0, 96 ± 3, 107 ± 3, 123 ± 3, 143 ± 3

---

C=C(C)[C@@](N)(Cl)[Si@@H](C)O < C[C@H](Cl)CC(=N)[Si@@H](C)O < C[Si@@H](O)[C@]1(N)C[C@]1(C)Cl < C[Si@@H]([O-])[Cl+][C@@]1(C)C[C@@H]1N < C[Si@@H](O)[C@]1([NH3+])[CH-][C@]1(C)Cl
0, 5 ± 3, 45 ± 3, 169 ± 3, 296 ± 3

---

C=C(NC)C1CCSC1 < CNC1=C(C)CCSC1 < C=C1CCSC1(C)NC < C=C1CCSCC1NC < C=C(CCS)C(=C)NC
0, 4 ± 3, 7 ± 3, 15 ± 3, 68 ± 3

---

C/C(N)=C\C(=S)C(C)C < CC(N)=C=C(S)C(C)C < CC([NH3+])=C=C([S-])C(C)C
0, 93 ± 3, 217 ± 3

---

CN/C=C(\F)CS < CNCC1(F)CS1 < CNCC(=S)CF < CNC/C(F)=C\S
0, 1 ± 2, 12 ± 2, 17 ± 2

---

CN(CCCO)[N+](=O)[O-] < CN1CC(CO)ON1O < CO/[N+]([O-])=N/CCCO < C/N=[N+](\[O-])OCCCO
0, 43 ± 3, 57 ± 3, 59 ± 3

---

C#CCN(C)[N+](=O)[O-] < C#CC/N=[N+](\[O-])OC < C=C=CO/[N+]([O-])=N/C
0, 57 ± 2, 61 ± 2